Calculated barriers (gas phase, electronic energies; relative to the pair in contact)

Reactant: CC(C)Br.[O-]O
Product: CC(C)OO.[Br-]
Barrier: 23 ± 2 kJ/mol

Reactant: CC(C)Br.[O-]O
Product: C=CC.OO.[Br-]
Barrier: 32 ± 2 kJ/mol


Reactant: ClCCBr.[O-]O
Product: C=CCl.OO.[Br-]
Barrier: 14 ± 2 kJ/mol

Reactant: ClCCBr.[O-]O
Product: C=CBr.OO.[Cl-]
Barrier: 16 ± 2 kJ/mol

Reactant: ClCCBr.[O-]O
Product: OOCCCl.[Br-]
Barrier: 19 ± 2 kJ/mol

Reactant: ClCCBr.[O-]O
Product: OOCCBr.[Cl-]
Barrier: 32 ± 2 kJ/mol

Reactant: ClCCBr.[O-]O
Product: ClC[CH-]Br.OO
Barrier: 43 ± 2 kJ/mol


Reactant: CC(Br)CC#N.[O-]O
Product: C/C=C\C#N.OO.[Br-]
Barrier: 4 ± 2 kJ/mol

Reactant: CC(Br)CC#N.[O-]O
Product: CC(CC#N)OO.[Br-]
Barrier: 13 ± 3 kJ/mol


Reactant: CSC(C)Br.[OH-]
Product: CS[C-](C)Br.O
Barrier: 9 ± 2 kJ/mol

Reactant: CSC(C)Br.[OH-]
Product: O.[CH2-]SC(C)Br
Barrier: 32 ± 2 kJ/mol

Reactant: CSC(C)Br.[OH-]
Product: CSC(C)O.[Br-]
Barrier: 42 ± 2 kJ/mol

Reactant: CSC(C)Br.[OH-]
Product: C=CSC.O.[Br-]
Barrier: 63 ± 2 kJ/mol


Reactant: CC(=O)CC(C)Br.[OH-]
Product: C=C([O-])CC(C)Br.O
Barrier: 6 ± 2 kJ/mol

Reactant: CC(=O)CC(C)Br.[OH-]
Product: CC(=O)C[C-](C)Br.O
Barrier: 30 ± 2 kJ/mol

Reactant: CC(=O)CC(C)Br.[OH-]
Product: CC(=O)CC(C)O.[Br-]
Barrier: 33 ± 3 kJ/mol


Reactant: COc1ccc(CCBr)cc1.[OH-]
Product: COc1ccc(CCO)cc1.[Br-]
Barrier: 19 ± 4 kJ/mol

Reactant: COc1ccc(CCBr)cc1.[OH-]
Product: C=Cc1ccc(OC)cc1.O.[Br-]
Barrier: 21 ± 4 kJ/mol

Reactant: COc1ccc(CCBr)cc1.[OH-]
Product: COc1c[c-]c(CCBr)cc1.O
Barrier: 42 ± 4 kJ/mol

Reactant: COc1ccc(CCBr)cc1.[OH-]
Product: COc1[c-]cc(CCBr)cc1.O
Barrier: 56 ± 4 kJ/mol

Reactant: COc1ccc(CCBr)cc1.[OH-]
Product: COC1=C[CH-]C(CCBr)=CC1O
Barrier: 85 ± 4 kJ/mol


Reactant: CSCCBr.[OH-]
Product: C=CSC.O.[Br-]
Barrier: 12 ± 2 kJ/mol

Reactant: CSCCBr.[OH-]
Product: CSCCO.[Br-]
Barrier: 21 ± 2 kJ/mol

Reactant: CSCCBr.[OH-]
Product: CSC[CH-]Br.O
Barrier: 31 ± 2 kJ/mol

Reactant: CSCCBr.[OH-]
Product: O.[CH2-]SCCBr
Barrier: 71 ± 2 kJ/mol

Reactant: CSCCBr.[OH-]
Product: C[S-].OCCBr
Barrier: 122 ± 2 kJ/mol

Reactant: CSCCBr.[OH-]
Product: CO.[S-]CCBr
Barrier: 126 ± 2 kJ/mol


Reactant: CN(C)CCBr.[OH-]
Product: CN(C)CCO.[Br-]
Barrier: 13 ± 2 kJ/mol

Reactant: CN(C)CCBr.[OH-]
Product: C=CN(C)C.O.[Br-]
Barrier: 18 ± 2 kJ/mol

Reactant: CN(C)CCBr.[OH-]
Product: CN(C)C[CH-]Br.O
Barrier: 25 ± 2 kJ/mol